Calculated relative energies of isomers, kcal/mol (electronic energies, gas phase; best shapes found; ±0.6 kcal/mol)

C/N=C(\F)[C@H](C)[C@@H](C)Cl  0.0
C/N=C(\F)C(Cl)C(C)C  3.2
CN/C(F)=C(/Cl)C(C)C  14.3

CC1(C)CCC(Cl)O1  0.0
CC1(C)OCCC1Cl  6.2
CC1(C)CC(Cl)CO1  6.2
C=C(Cl)CC(C)(C)O  14.0
CC(C)=CC(Cl)CO  16.5
C=C(C)CC(Cl)CO  17.4